Partners for C=CNC(C)=O: lowest calculated barriers found (gas phase, no zero-point energy; relative to separate molecules; machine-learned potential, ±3 kJ/mol)

| partner | products | barrier (kJ/mol) | reaction energy (kJ/mol) |
|---|---|---|---|
| ozone | CC(=O)NC1COOO1 | 6 | -233 |
| vinyl alcohol | C=CNC(C)(O)CC=O | 100 | -21 |
| N,N-dimethylvinylamine | CC(=O)/N=C\CC(C)N(C)C | 126 | -51 |
| methylamine | C=CNC(C)(O)NC | 165 | 10 |
| water | C=CNC(C)(O)O | 182 | 20 |